Calculated relative energies of isomers, kcal/mol (electronic energies, gas phase; best shapes found; machine-learned potential, ±0.6 kcal/mol)

O=C1CC(O)ON1 < OC1=NOC(O)C1 < O=CCC(=O)NO < C=C(O)NOC=O < OC1=CC(O)ON1 < O=CCC(=O)[NH2+][O-]
0.0, 2.1, 2.3, 14.1, 19.9, 33.2

---

O=C(O)C[C@H]1C[C@@H]2CC[C@H]1S2 < O=C(O)C[C@H]1C=CCC[C@H]1S < OC(O)=C[C@H]1C=CCC[C@H]1S < C=C(O)O[C@@H]1C=C[C@H](S)CC1
0.0, 11.0, 36.8, 45.3

---

C[C@]1(O)SC(=O)[C@]1(F)Cl < CC(=O)C(F)(Cl)C(=O)S < CC(=O)C(F)(Cl)C(O)=S < CC(=O)S/C(O)=C(/F)Cl < C=C1O[C@](O)(S)[C@]1(F)Cl
0.0, 1.4, 4.0, 10.6, 29.7

---

C1=C[C@@H]2C=C[SiH2][C@H]2CC1 < C#C[C@H]1C=CCC[C@@H]1[SiH3] < C=C1[C@@H]2[C@@H]([SiH3])CC=C[C@H]12 < C=C=C/C=C\CCC=[SiH2]
0.0, 34.0, 36.8, 68.9